Loss of hydrogen chloride, calculated (gas phase, electronic energies; products apart; closed-shell steps only)

(reaction energy; kcal/mol)
CC[C@H](C)S[C@@H](S)CCl → C=C(S)SC(C)CC.Cl: 15.3 ± 0.6
O=C(Cl)CC1CN=N1 → Cl.O=C=CC1CN=N1: 28.3 ± 0.6
C=C(C)C(P)CCl → C=C(C)C1CP1.Cl: 12.7 ± 0.5
OCCCCl → C=CCO.Cl: 20.2 ± 0.3
CCC=C=C(Cl)C(N)=S → C/C=C/C#CC(N)=S.Cl: 14.4 ± 0.6
ClCC1=CCC1=C=CBr → C=C1C=CC1=C=CBr.Cl: 18.0 ± 0.6
COC(Br)(CS)C(=S)Cl → COC1(Br)CSC1=S.Cl: 1.4 ± 0.6
C=C(Cl)SB(CC)OC=O → C#CSB(CC)OC=O.Cl: 30.0 ± 0.7
OC(Cl)CS → Cl.O/C=C/S: 21.4 ± 0.3
OC(C[SiH3])CCl → Cl.O=CCC[SiH3]: 10.6 ± 0.4